Calculated start, saddle point and product (gas phase, electronic energies; machine-learned potential, ±1.2 kJ/mol)

N/C=C\[O-] → [NH-]/C=C\O ([1,4] hydrogen shift)

Start (Å)
C 0.29 -0.25 -0.42
C -0.16 -0.80 0.75
O -0.77 -0.19 1.70
N 0.18 1.18 -0.63
H 0.88 -0.82 -1.12
H 0.06 -1.88 0.87
H -0.61 1.38 -1.24
H -0.11 1.54 0.28

Saddle point (Å), 91 kJ/mol above the start
C 0.31 -0.23 -0.51
C -0.07 -0.77 0.68
O -0.61 0.14 1.52
N 0.14 1.16 -0.52
H 0.75 -0.80 -1.32
H 0.02 -1.80 0.99
H -0.31 1.48 -1.37
H -0.48 0.99 0.72

Product (Å), 61 kJ/mol from the start
C 0.17 -0.17 -0.55
C -0.07 -0.73 0.67
O -0.52 0.13 1.68
N -0.02 1.16 -0.74
H 0.51 -0.84 -1.34
H 0.02 -1.76 0.95
H 0.21 1.41 -1.70
H -0.54 0.98 1.20

Bond lengths, start to saddle to product (Å; atoms in order): N4–H8 1.02, 1.39, 2.02; O3–H8 2.34, 1.18, 0.98